Calculated reactions (gas phase, electronic energies; relative to separate molecules; closed-shell steps only; from a machine-learned potential)

# C=C=CCC(C)=O.CN(C)C

| product | barrier (kcal/mol) | kind |
|---|---|---|
| C=C=CCC(C)(O)CN(C)C | 74.9 ± 0.8 | addition |

* * *

# C=C=CC1CC1.[SiH4]

| product | barrier (kcal/mol) | kind |
|---|---|---|
| [SiH3]C/C=C/C1CC1 | 42.3 ± 2.1 | addition |
| [H][H].[SiH3]C=C=CC1CC1 | 71.7 ± 0.5 |  |

* * *

# C=C=C[Si](C)(C)C.O=CO

| product | barrier (kcal/mol) | kind |
|---|---|---|
| C=C(C[Si](C)(C)C)OC=O | 30.0 ± 0.7 | addition |
| C=CC(OC=O)[Si](C)(C)C | 39.2 ± 0.7 | addition |
| C[Si](C)(C)/C=C\COC=O | 43.8 ± 0.7 | addition |

* * *

# C=C=CNC(C)=O.C=COC

| product | barrier (kcal/mol) | kind |
|---|---|---|
| COCCCC#CNC(C)=O | 38.9 ± 0.8 | addition |

* * *

# C=C=CC1CO1.O=CO

| product | barrier (kcal/mol) | kind |
|---|---|---|
| C/C(=C\C1CO1)OC=O | 33.4 ± 0.4 | addition |
| C/C(=C/C1CO1)OC=O | 34.3 ± 0.4 | addition |
| C=C(CC1CO1)OC=O | 34.7 ± 0.4 | addition |
| C=C(C=O)[C@H](O)[C@H]1CO1 | 55.5 ± 0.4 |  |

* * *

# C=C=C.CP(C)C

| product | barrier (kcal/mol) | kind |
|---|---|---|
| C=C(C)CP(C)C | 74.9 ± 0.5 |  |
| CP(C)CC1CC1 | 79.4 ± 0.5 |  |

* * *

# C=C1CNCOC(CF)O1

| product | barrier (kcal/mol) | kind |
|---|---|---|
| CC(=O)CNCO/C=C\F | 53.1 ± 0.8 |  |
| C=NCC(=C)OC(O)CF | 53.6 ± 0.7 |  |
| C=C(O)CNCO/C=C\F | 63.1 ± 0.7 |  |
| C=C(C)OC(CF)OC=N | 66.1 ± 0.7 |  |
| C[C@]12CN1CO[C@H](CF)O2 | 72.9 ± 0.7 |  |
| C[C@]12CN1CO[C@@H](CF)O2 | 77.8 ± 0.7 |  |
| C=C(CNCO)O/C=C/F | 77.9 ± 0.7 |  |
| C=C1CNCOC(C)(F)O1 | 81.7 ± 0.7 |  |

* * *

# CC#CCC(O)c1ccc(C(F)(F)F)cc1

| product | barrier (kcal/mol) | kind |
|---|---|---|
| CC1=C2C[C@H](O)C3=C[C@@H]1C(C(F)(F)F)=C[C@H]32 | 75.5 ± 1.1 |  |

* * *

# OC[C@]1([SiH3])C[C@@]1(Cl)Br

| product | barrier (kcal/mol) | kind |
|---|---|---|
| C=C1CC1(Cl)Br.O[SiH3] | 43.2 ± 0.6 |  |
| OC/C([SiH3])=C(\Cl)CBr | 54.2 ± 2.1 |  |
| C=C(Br)C([SiH3])(Cl)CO | 57.4 ± 2.1 |  |
| OC/C([SiH3])=C(/Br)CCl | 59.2 ± 2.1 |  |
| Cl.OCC1([SiH3])C=C1Br | 72.2 ± 0.6 | loss of hydrogen chloride |

* * *

# C=C(CC)C(CC)CC

| product | barrier (kcal/mol) | kind |
|---|---|---|
| C=C.CC/C=C(/C)CC | 59.6 ± 0.4 | loss of ethylene |
| CC[C@H]1[C@@H](C)[C@@]1(C)CC | 86.1 ± 2.0 |  |
| C=C.C=C(CC)CCC | 111.2 ± 0.5 | loss of ethylene |

* * *

# CC1N=CNCC1=O

| product | barrier (kcal/mol) | kind |
|---|---|---|
| CC1N=CNC=C1O | 67.4 ± 0.6 | [1,3] hydrogen shift |
| C[C@H]1N2C=NC[C@]12O | 68.7 ± 0.6 |  |
| CC1=C(O)CNC=N1 | 73.0 ± 0.6 | [1,3] hydrogen shift |
| C.O=C1C=NC=NC1 | 80.0 ± 0.6 | loss of methane |
| C=N/C=N\C(C)C=O | 91.2 ± 0.6 |  |

* * *

# CCC=C=C(Cl)C(N)=S

| product | barrier (kcal/mol) | kind |
|---|---|---|
| CCC#C/C(Cl)=C(/N)S | 38.3 ± 0.7 | [1,5] hydrogen shift |
| CCC=C=C(Cl)C(=N)S | 41.5 ± 0.6 | [1,3] hydrogen shift |
| C/C=C/C#CC(N)=S.Cl | 47.9 ± 0.7 | loss of hydrogen chloride |
| CCCC#CCl.N=C=S | 63.6 ± 0.6 |  |
| CCC=C=CCl.N=C=S | 78.2 ± 0.7 |  |